Calculated relative energies of isomers, kJ/mol (gas phase, electronic energies; best shapes found; from a machine-learned potential, ±2 kJ/mol)

C[C@@H]1C=CC(=N)[Si@](C)(O)P1  0
C[C@@H]1C=C=C(N)[Si@](C)(O)P1  92
CC(P)C=C=C(N)[Si](C)=O  208

CC(C)[SiH](C)F  0
CC(C)(C)[SiH2]F  48
C[SiH2]C(C)(C)F  221

C[BH2-][N+]#CC1(C)CC1  0
C[N+]#C[BH2-]C1(C)CC1  55
B/C(=N\C)C1(C)CC1  96
C[NH+]1[BH-]=C1C1(C)CC1  138

CC/C=C/C(C)(F)Cl  0
C/C=C/C(C)(F)CCl  1
C=C(F)C(CC)CCl  11
CC/C=C(/C)C(F)Cl  14
CC[C@@H]1[C@@H](Cl)[C@]1(C)F  45

C=C(S)/C=C(/N)C(N)=O  0
NC(=O)/C(N)=C\CC=S  6
NC(=O)/C(N)=C1/CC1S  62
N/C(O)=C(\N)C1CC1=S  172
N/C(O)=C(\N)[C@@]12C[C@@H]1S2  200

CC1=C(O)CC(C)(C=O)C1  0
C=C(C)C(=O)CC(C)C=O  22
CC1=C[C@@]2(O)O[C@@H]1C[C@@H]2C  27
C=C(C)C(=O)C/C(C)=C\O  42
C=C(C)C1(O)CC(C)=CO1  45
C=C(C)C1CC(C)=C(O)O1  54
C=C1C[C@@]2(O)O[C@@H]1C2(C)C  106